Computed reactions, easiest found (gas phase, electronic energies; products apart; machine-learned potential, ±0.8 kcal/mol)

reactant: C=C[C@]1(Cl)S[C@@H](N)C[C@H]1CC
product: C=C[C@@](S)(Cl)[C@H](CC)CC=N
barrier: 53 kcal/mol
reaction energy: 20 kcal/mol

reactant: C=C[C@]1(Cl)S[C@@H](N)C[C@H]1CC
product: C=C[C@]1(Cl)SC=C[C@H]1CC.N
barrier: 71 kcal/mol
reaction energy: 18 kcal/mol

reactant: C=C[C@]1(Cl)S[C@@H](N)C[C@H]1CC
product: C=C[C@H](Cl)S[C@@H](N)C/C=C\C
barrier: 100 kcal/mol
reaction energy: 23 kcal/mol

reactant: C=C[C@]1(Cl)S[C@@H](N)C[C@H]1CC
product: C[C@@H]1CC[C@]2(Cl)S[C@@H](N)C[C@@H]12
barrier: 112 kcal/mol
reaction energy: -11 kcal/mol